Computed reactions, easiest found (gas phase, electronic energies; machine-learned potential, ±0.6 kcal/mol)

reaction, barrier, reaction energy (kcal/mol)
N#CC1([SiH2]O)CCC1 -> O[SiH2]N=C=C1CCC1 | 47.7 | +13.3
N#CC1([SiH2]O)CCC1 -> N#C[SiH](O)C1CCC1 | 76.0 | -11.2
N#CC1([SiH2]O)CCC1 -> C=CCC(=C=N)[SiH2]O | 79.6 | +18.1
CNC1(C)CNCO1 -> C/N=C(\C)CNCO | 49.4 | +7.5
CNC1(C)CNCO1 -> C=NCC(C)(O)NC | 54.8 | +6.0
CNC1(C)CNCO1 -> CN/C(C)=C\NCO | 62.0 | +10.7
COC1=C[C@@H](NN)[C@@H]1Cl -> COC(=C\Cl)/C=C/NN | 23.9 | -4.5
COC1=C[C@@H](NN)[C@@H]1Cl -> COC(/C=C\NN)=C/Cl | 50.0 | -7.0
COC1=C[C@@H](NN)[C@@H]1Cl -> COC1=CC([NH2+]N)[C-]1Cl | 62.1 | +54.2